Calculated relative energies of isomers, kJ/mol (gas phase, electronic energies; best shapes found)

C=C(C)C(=C)C(O)S < CC1=C(C(O)S)CC1 < C=C1C(S)OC1(C)C
0, 20 ± 2, 22 ± 2

---

CB1ONC2([SiH3])NCN12 < CBN1CN=C1[SiH2]NO < CBN1CNC1([SiH3])N=O < C/[BH-]=N/CNC([SiH3])=[N+]=O < C=[NH+]C([SiH3])(N=O)/N=[BH-]\C < C/[BH-]=N\CNC([SiH3])=[N+]=O
0, 52 ± 3, 184 ± 3, 326 ± 9, 332 ± 3, 336 ± 9

---

O=C1CC=C(Br)O1 < O=C=CC(=O)CBr < O=C=C/C=C(\O)Br < O=C(Br)C1CC1=O
0, 35 ± 2, 99 ± 2, 115 ± 2

---

CCC[C@H]1CS[C@@H](S)[C@@H]1CC < CCC[C@H]1CS[C@@H](S)[C@H]1CC < C=C(CCC)C(CC)C(S)S
0, 8 ± 3, 81 ± 3

---

NOC(=O)S < ONC(O)=S < NOC(O)=S < [O-]/[NH+]=C(\O)S < OC1(S)NO1
0, 3 ± 2, 24 ± 2, 77 ± 1, 108 ± 1

---

CC1=CBOC1C < CC1=C(C)OBC1 < C=C1OBCC1C < CC1C=COBC1 < C=C1CBOC1C < C[C@]12CBO[C@H]1C2 < CC1(CBO)C=C1
0, 12 ± 2, 30 ± 2, 34 ± 2, 36 ± 2, 74 ± 2, 216 ± 2

---

CN(C=O)NC(N)SS < CN1N[C@H](N)SS[C@@H]1O < CNNC(N)SSC=O < CN(N)C(O)SSC=N < CN1[N-][C@H]([NH3+])SS[C@@H]1O
0, 39 ± 3, 56 ± 3, 67 ± 3, 227 ± 3

---

C/C=C(/CCN)C(=O)O < C/C=C1/CCNC1(O)O < CC[C@]12CCN[C@@]1(O)O2 < C=NC(O)(O)C(=C)CC
0, 36 ± 3, 79 ± 3, 105 ± 3

---

N#C/C(F)=C(/Cl)CBr < N#C/C(F)=C(\Br)CCl < N#CC(F)/C=C(\Cl)Br < N#C[C@]1(F)C[C@]1(Cl)Br
0, 10 ± 2, 22 ± 2, 68 ± 2

---

N=CC1=CCCCC1 < N/C=C1\C=CCCC1 < NCC1=CC=CCC1 < N[C@H]1C2=CCCC[C@H]21
0, 9 ± 2, 33 ± 2, 166 ± 2